Calculated reaction energies (gas phase, electronic energies; relative to separate molecules; closed-shell steps only; machine-learned potential, ±0.8 kcal/mol)

reaction, reaction energy (kcal/mol)
NC(N)=C(O)O.NN1CC1C=S -> NC(=[NH2+])C(O)(O)[C@H]([S-])[C@@H]1CN1N | -29.6
CCC1=CON1CN.OC1(P)CCS1 -> CC[C@H]1[C@H](O[C@@]2(P)CCS2)ON1CN | -19.6
C=C(S)C#CS.NO[C@H]1C[C@@H]1Br -> C[C@](S)(C#CS)NO[C@H]1C[C@@H]1Br | -21.4